Lowest calculated barriers found (gas phase, electronic energies; reactants and products apart; closed-shell steps only; from a machine-learned potential)

reaction, barrier, reaction energy (kJ/mol)
C#CN(CC)C[SiH](C)N >> CCN1[C]C[Si](C)(N)C1  148 ± 3  -64 ± 3
C#CN(CC)C[SiH](C)N >> C=C1N[SiH](C)CN1CC  201 ± 3  -146 ± 3
C#CN(CC)C[SiH](C)N >> C=C.C=C=NC[SiH](C)N  203 ± 3  +26 ± 3
C#CN(CC)C[SiH](C)N >> CCN1[C]CN[SiH](C)C1  211 ± 3  +15 ± 3
C#CN(CC)C[SiH](C)N >> C#CNC[SiH](C)N.C=C  323 ± 3  +98 ± 3
CCOC(C)C(=C=O)C=O >> CC=C(C=O)C=O.CC=O  210 ± 2  +42 ± 2
CCOC(C)C(=C=O)C=O >> C=CC(=C=O)C=O.CCO  295 ± 2  +80 ± 2
CCOC(C)C(=C=O)C=O >> C[C@H]1O[C@@H](C)/C(=C/O)C1=O  323 ± 2  -82 ± 2
CCOC(C)C(=C=O)C=O >> CCOC(C)C=C=O.[C-]#[O+]  325 ± 2  +28 ± 2
CCOC(C)C(=C=O)C=O >> CCO[C@H]1CC(=O)[C@H]1C=O  383 ± 2  +39 ± 2
CC(=S)C(=C=O)OBO >> CC1=C(C=O)OB(O)S1  155 ± 3  -201 ± 3
CC(=S)C(=C=O)OBO >> O=C/C(OBO)=C1\CS1  173 ± 3  +23 ± 3
CC(=S)C(=C=O)OBO >> C/C(S)=C1/OBOC1=O  174 ± 3  -124 ± 3
CC(=S)C(=C=O)OBO >> CC1(S)OBOC1=C=O  222 ± 3  +28 ± 3
CC(=S)C(=C=O)OBO >> CC(=S)C1OBOC1=O  234 ± 3  -102 ± 3
CC(=S)C(=C=O)OBO >> O=C1CC(S)=C1OBO  267 ± 3  -31 ± 3
CCC1(Br)CN1OC#N >> CCC1(Br)C=N1.N=C=O  88 ± 3  -159 ± 3
CCC1(Br)CN1OC#N >> C=NC(Br)(CC)N=C=O  124 ± 3  -301 ± 3
C=C(CC)NC(=S)C=O >> CCC(=N)CC(=S)C=O  217 ± 3  +39 ± 3
C=C(CC)NC(=S)C=O >> CC/C(C)=[NH+]/C([S-])=C=O  220 ± 3  +146 ± 3
C=C(CC)NC(=S)C=O >> C=C(CC)/N=C1/SC1O  252 ± 3  +121 ± 3
C=C(CC)NC(=S)C=O >> CCC1CC(=O)C(=S)N1  275 ± 3  -67 ± 3
C=C(CC)NC(=S)C=O >> CC/C(C)=N\C(=S)C=O  300 ± 3  +25 ± 3
C=C(CC)NC(=S)C=O >> C=C=NC(=S)C=O.CC  460 ± 3  +187 ± 3
NC#CCC1CC1 >> C1=CC1.C=C=CN  304 ± 2  +212 ± 2
NC#CCC1CC1 >> N[C][C@]12CC[C@H]1C2  308 ± 2  +68 ± 2
NC#CCC1CC1 >> N=C=CCC1CC1  311 ± 2  -46 ± 2
NC#CCC1CC1 >> NC1=CC[C@H]2C[C@@H]12  330 ± 2  -149 ± 2
NC#CCC1CC1 >> N=C=C=CC1CC1.[H][H]  360 ± 2  +143 ± 2
ClC1=[S+][BH2-]1.FC1CC=C1Cl >> FC1=C(Cl)C([S+]2[BH2-]C2Cl)C1  104 ± 3  -95 ± 3
ClC1=[S+][BH2-]1.FC1CC=C1Cl >> FC1C=CC1(Cl)[S+]1[BH2-]C1Cl  105 ± 3  -79 ± 3
C1=NCCC1.O=C1N/C1=C\F >> C1=NCCC1.OC1=NC/1=C\F  31 ± 3  +37 ± 3
CC[C@H](O)[C@@H](C)CC(C)=N >> CC[C@@H]1O[C@@](C)(N)C[C@@H]1C  204 ± 3  -31 ± 3
CC[C@H](O)[C@@H](C)CC(C)=N >> C/C=C/C(C)CC(C)=N.O  323 ± 3  +69 ± 3
CC[C@H](O)[C@@H](C)CC(C)=N >> CCC=O.CCCC(C)=N  388 ± 3  +71 ± 3
CC[C@H](O)[C@@H](C)CC(C)=N >> CCC(OC(C)=N)C(C)C  429 ± 3  -12 ± 3
CC[C@H](O)[C@@H](C)CC(C)=N >> C.CC[C@H](O)[C@@H](C)CC#N  430 ± 3  +22 ± 3
C/N=C(\C)C(O)O >> CN[C@]1(C)O[C@@H]1O  134 ± 2  +64 ± 2
C/N=C(\C)C(O)O >> CNC(C)C(=O)O  142 ± 2  -77 ± 2
C/N=C(\C)C(O)O >> C/N=C(\C)C=O.O  184 ± 2  +43 ± 2
C/N=C(\C)C(O)O >> CNC(C)=C(O)O  299 ± 2  +16 ± 2
C/N=C(\C)C(O)O >> C/N=C(\C)C(=O)O.[H][H]  367 ± 2  +37 ± 2
C/N=C(\C)C(O)O >> C=N/C(C)=C\O.O  376 ± 9  +62 ± 2
CCSC(F)N(C)O >> C=NC(F)SCC.O  260 ± 3  -89 ± 2
CCSC(F)N(C)O >> CCS/C(F)=N/C.O  268 ± 2  -131 ± 2
CCSC(F)N(C)O >> CCS/C(F)=N\C.O  270 ± 2  -123 ± 2
CCSC(F)N(C)O >> CCON(C)C(F)S  317 ± 2  +21 ± 2
C[C@H]1O[C@](S)(NO)[C@@H]1C >> C[C@@H](O)[C@@H](C)C(=S)NO  160 ± 3  -93 ± 3
C[C@H]1O[C@](S)(NO)[C@@H]1C >> C[C@@H](O)[C@@H](C)/C(S)=N/O  176 ± 3  -83 ± 3
C[C@H]1O[C@](S)(NO)[C@@H]1C >> C[C@H]1O/C(=N/O)[C@@H]1C.S  177 ± 3  +32 ± 3
C[C@H]1O[C@](S)(NO)[C@@H]1C >> C[C@H]1NC(=S)O[C@@H]1C.O  205 ± 3  -238 ± 3
C[C@H]1O[C@](S)(NO)[C@@H]1C >> C/C=C/C.O=C(S)NO  237 ± 3  -13 ± 3
C[C@H]1O[C@](S)(NO)[C@@H]1C >> CCC(C)OC(=S)NO  304 ± 3  -81 ± 3